Easiest reactions found, calculated (gas phase, electronic energies; products apart, ions in contact; closed-shell steps only; from a machine-learned potential)

From C/C=C1\CP1OC=N
* C#N.C/C=C\CP=O, activation energy 41.8 ± 0.6 kcal/mol, reaction energy -1.0 ± 0.6 kcal/mol  (loss of hydrogen cyanide)
* CC(NC=O)C1=PC1, activation energy 42.4 ± 0.6 kcal/mol, reaction energy 1.3 ± 0.6 kcal/mol  ([3,3] sigmatropic shift)
* C/C=C1C=P\1.NC=O, activation energy 55.8 ± 0.6 kcal/mol, reaction energy 25.8 ± 0.6 kcal/mol
* C=C/C(C)=P\OC=N, activation energy 60.6 ± 0.6 kcal/mol, reaction energy -10.6 ± 0.6 kcal/mol
* C#N.C/C=C1\CP1O, activation energy 63.7 ± 0.6 kcal/mol, reaction energy 10.0 ± 0.6 kcal/mol  (loss of hydrogen cyanide)

From CN[C@H]1N[C@@](F)(SC)[C@@H]1C
* CN[C@H]1N=C(SC)[C@@H]1C.F, activation energy 31.2 ± 0.7 kcal/mol, reaction energy 11.2 ± 0.7 kcal/mol  (loss of hydrogen fluoride)
* C/N=C/[C@@H](C)[C@](N)(F)SC, activation energy 38.0 ± 0.7 kcal/mol, reaction energy -11.3 ± 0.7 kcal/mol
* CN[C]C(C)C(=N)SC.F, activation energy 38.3 ± 0.7 kcal/mol, reaction energy 32.5 ± 0.7 kcal/mol  (loss of hydrogen fluoride)
* CN[C@H]1N=C(F)[C@@H]1C.CS, activation energy 62.6 ± 0.7 kcal/mol, reaction energy 19.9 ± 0.7 kcal/mol  (loss of methanethiol)
* C=C[C@@H](NC)N[C@@H](F)SC, activation energy 68.9 ± 2.1 kcal/mol, reaction energy 6.4 ± 0.7 kcal/mol

From C/C=C1/CCCCC1C
* C=CCC/C(=C\C)CC, activation energy 68.7 ± 0.4 kcal/mol, reaction energy 21.6 ± 0.4 kcal/mol
* C=CCC(C)C(=C)CC, activation energy 71.9 ± 0.4 kcal/mol, reaction energy 21.7 ± 0.4 kcal/mol
* C.C=CC1=CCCCC1, activation energy 79.0 ± 2.0 kcal/mol, reaction energy 16.2 ± 0.4 kcal/mol  (loss of methane)

From CS[C@]12CC[C@@H](C)[C@H](N=N1)O2
* C=[S+][C@]12CC[C@@H](C)[C@H](N[N-]1)O2, activation energy 67.5 ± 0.8 kcal/mol, reaction energy 54.1 ± 2.1 kcal/mol  ([1,5] hydrogen shift)

From CCCCOC(C)=C=COC
* C=[O+][CH-]/C=C(/C)OCCCC, activation energy 50.2 ± 0.4 kcal/mol, reaction energy 31.8 ± 2.0 kcal/mol  ([1,4] hydrogen shift)
* CC#CCOC.CCCC=O, activation energy 56.5 ± 0.4 kcal/mol, reaction energy 12.4 ± 0.4 kcal/mol
* C#CC(C)OCCCC.C=O, activation energy 59.8 ± 0.5 kcal/mol, reaction energy 20.0 ± 0.4 kcal/mol  (loss of formaldehyde)
* C=C=C=COC.CCCCO, activation energy 85.7 ± 0.4 kcal/mol, reaction energy 29.3 ± 0.4 kcal/mol

From NCC(CO)OP(=O)(O)O
* NCC1COP(O)(O)(O)O1, activation energy 32.0 ± 0.7 kcal/mol, reaction energy 12.5 ± 0.7 kcal/mol
* NC/C=C\O.O=P(O)(O)O, activation energy 51.3 ± 0.7 kcal/mol, reaction energy 15.1 ± 0.7 kcal/mol
* OCC1CNP(O)(O)(O)O1, activation energy 58.0 ± 0.7 kcal/mol, reaction energy 16.9 ± 0.7 kcal/mol
* NC/C=C/O.O=P(O)(O)O, activation energy 60.1 ± 0.7 kcal/mol, reaction energy 19.9 ± 0.7 kcal/mol
* NCC1COP(=O)(O)O1.O, activation energy 71.3 ± 0.8 kcal/mol, reaction energy 13.3 ± 0.7 kcal/mol  (loss of water)

From COC/[O+]=C(\Cl)CB(O)O
* C=C(Cl)OC[O+](C)B(O)O, activation energy 26.0 ± 0.7 kcal/mol, reaction energy -2.4 ± 0.7 kcal/mol  ([1,5] shift of a group)
* C=[O+]COC(Cl)CB(O)O, activation energy 32.4 ± 0.7 kcal/mol, reaction energy 15.7 ± 0.7 kcal/mol  ([1,5] hydrogen shift)
* C=O.C[OH+]B(O)CC(=O)Cl, activation energy 61.3 ± 0.7 kcal/mol, reaction energy 10.0 ± 0.7 kcal/mol  (loss of formaldehyde)
* COC[OH+]/C(Cl)=C\B(O)O, activation energy 69.2 ± 0.7 kcal/mol, reaction energy 15.3 ± 0.7 kcal/mol  ([1,3] hydrogen shift)

From C[C@H](S)S[C@H]1CS1
* CC(S)SCC=S, activation energy 49.0 ± 0.5 kcal/mol, reaction energy -0.6 ± 0.5 kcal/mol
* CC(S)S/C=C/S, activation energy 49.6 ± 2.1 kcal/mol, reaction energy 1.8 ± 0.5 kcal/mol
* C=C(S)SC(C)S, activation energy 60.5 ± 2.1 kcal/mol, reaction energy 1.2 ± 0.5 kcal/mol
* CC(S)SC1[CH-][SH+]1, activation energy 72.5 ± 0.5 kcal/mol, reaction energy 62.2 ± 0.5 kcal/mol  ([1,2] hydrogen shift)
* C[C@H](S)[C@H]1CSS1, activation energy 79.9 ± 0.8 kcal/mol, reaction energy -7.1 ± 0.5 kcal/mol